Lowest calculated barriers found (gas phase, electronic energies; reactants and products apart; closed-shell steps only)

Start: C=C(C)CC#CC=C=O

| product | barrier (kJ/mol) | reaction energy (kJ/mol) | kind |
|---|---|---|---|
| CC12CC(=O)C=C=C1C2 | 175 ± 2 | 84 ± 2 |  |
| CC1=CC(=O)C=C=CC1 | 258 ± 2 | -36 ± 2 |  |
| C=C(C)C=C=C1C=C1O | 284 ± 2 | 175 ± 2 |  |
| C=C(C)C=C=C=CC=O | 298 ± 2 | 2 ± 2 | [1,5] hydrogen shift |
| C#CC.C=C=CC=C=O | 300 ± 2 | 162 ± 2 |  |
| C=C1CC=C=CC(=O)C1 | 358 ± 2 | -41 ± 2 |  |


Start: C=P(C)(C)C.FCCl

| product | barrier (kJ/mol) | reaction energy (kJ/mol) | kind |
|---|---|---|---|
| CP(C)(C)(C)C(F)Cl | 90 ± 2 | -17 ± 3 | addition |


Start: C#[N+][O-].FCOC(F)(F)F

| product | barrier (kJ/mol) | reaction energy (kJ/mol) | kind |
|---|---|---|---|
| F.[C-]#[N+]OCOC(F)(F)F | 248 ± 3 | 51 ± 3 |  |
| F/C=N\OC(F)(F)OCF | 328 ± 3 | -87 ± 3 |  |


Start: CP(O)CC/C=C\Cl

| product | barrier (kJ/mol) | reaction energy (kJ/mol) | kind |
|---|---|---|---|
| CP1CCC(CCl)O1 | 247 ± 2 | -45 ± 2 |  |
| C=PCC/C=C\Cl.O | 269 ± 2 | 157 ± 2 | loss of water |
| CC/C=C\Cl.CP=O | 294 ± 2 | 90 ± 2 |  |
| C.O=PCC/C=C\Cl | 299 ± 2 | 81 ± 2 | loss of methane |
| C[C@@H](Cl)[C@H]1CCP1O | 319 ± 2 | -18 ± 2 |  |
| C=C(Cl)CCP(C)O | 384 ± 2 | -8 ± 2 |  |


Start: CC(=O)CC(=O)OC(C)=O.O=CO

| product | barrier (kJ/mol) | reaction energy (kJ/mol) | kind |
|---|---|---|---|
| CC(=O)CC(=O)O.CC(=O)OC=O | 103 ± 2 | 8 ± 2 |  |
| C.CC(=O)CC(=O)OC(=O)OC=O | 361 ± 2 | 48 ± 2 |  |


Start: C=CN(C)C.CC(=O)OC(=O)CB(O)O

| product | barrier (kJ/mol) | reaction energy (kJ/mol) | kind |
|---|---|---|---|
| C=C(OCCN(C)C)OC(=O)CB(O)O | 228 ± 4 | 35 ± 4 | addition |


Start: C[SiH](C)CO.SCOC1=CC1

| product | barrier (kJ/mol) | reaction energy (kJ/mol) | kind |
|---|---|---|---|
| C[Si](C)(CO)[C@@H]1C[C@H]1OCS | 169 ± 3 | -251 ± 3 | addition |
| C=C(CC(O)[SiH](C)C)OCS | 315 ± 3 | -257 ± 3 |  |


Start: CC(=O)OC(C)=O.O=CO

| product | barrier (kJ/mol) | reaction energy (kJ/mol) | kind |
|---|---|---|---|
| C=C(OC(C)=O)OC(O)O | 159 ± 2 | 77 ± 2 | addition |
| C.CC(=O)OC(=O)OC=O | 351 ± 2 | 41 ± 2 |  |